Calculated start, saddle point and product (electronic energies, gas phase; from a machine-learned potential, ±0.6 kcal/mol)

CN=C=C(C)SNN → C/N=C\C(C)=S.N=N

Start (Å)
C -0.1 -0.2 -3.1
N -0.7 -0.4 -1.8
C -0.0 -0.3 -0.8
C 0.6 -0.2 0.4
C 1.2 -1.3 1.1
S 0.7 1.5 1.0
N -0.4 1.5 2.3
N -1.8 1.2 1.9
H 0.9 -0.1 -3.1
H -0.6 0.6 -3.6
H -0.4 -1.1 -3.7
H 0.8 -1.4 2.1
H 1.1 -2.3 0.6
H 2.3 -1.2 1.2
H -0.1 0.9 3.0
H -1.8 0.5 1.2
H -2.1 2.1 1.5

Saddle point (Å), 36.0 kcal/mol above the start
C -0.4 -0.4 -2.6
N -1.1 -0.2 -1.4
C -0.5 -0.0 -0.3
C 0.8 0.1 0.3
C 1.4 -1.1 0.8
S 1.1 1.6 0.8
N -0.6 1.6 2.3
N -1.6 1.1 1.6
H 0.7 -0.4 -2.4
H -0.6 0.4 -3.3
H -0.6 -1.4 -3.0
H 0.8 -1.5 1.7
H 1.4 -1.9 0.1
H 2.4 -0.9 1.2
H -0.2 0.8 2.8
H -1.3 0.3 0.7
H -2.0 1.9 1.1

Product (Å), 8.0 kcal/mol from the start
C -0.3 -0.5 -2.8
N -1.2 -0.4 -1.7
C -0.8 -0.1 -0.5
C 0.6 0.1 -0.1
C 1.4 -1.1 0.3
S 1.2 1.6 -0.1
N -1.2 1.7 3.7
N -1.0 1.2 2.6
H 0.8 -0.3 -2.5
H -0.5 0.3 -3.5
H -0.4 -1.5 -3.2
H 0.9 -1.6 1.2
H 1.4 -1.8 -0.5
H 2.4 -0.8 0.6
H -1.4 0.9 4.4
H -1.5 -0.0 0.3
H -0.8 2.0 2.0

Changing bonds at start, saddle and product (Å; atoms numbered as listed): S6–N7 1.71, 2.23, 4.50; N8–H16 1.02, 1.32, 2.66; C3–H16 2.78, 1.33, 1.09